Computed reactant, transition state and product (electronic energies, gas phase; machine-learned potential, ±2 kJ/mol)

O=C(O)B1CC1 → [O+]#C[B-]1(O)CC1 ([1,2] shift of a group)

Reactant (Å):
O 1.6 1.4 -1.1
C 0.5 1.3 -0.7
O -0.5 2.3 -0.9
B 0.0 0.0 -0.0
C -0.1 -0.8 1.3
C -0.4 -1.4 -0.1
H -0.0 3.0 -1.4
H 0.9 -1.1 1.7
H -0.9 -0.6 2.0
H -1.5 -1.7 -0.3
H 0.2 -2.2 -0.5

Transition state (Å), 53 kJ/mol above it:
O 0.9 2.8 -0.0
C 0.6 1.6 -0.2
O 0.6 1.0 -1.6
B 0.2 0.2 0.1
C -1.0 -0.7 0.5
C 0.4 -1.2 0.5
H -0.1 1.5 -2.1
H -1.7 -1.0 -0.3
H -1.5 -0.6 1.5
H 0.7 -1.9 -0.3
H 0.9 -1.5 1.4

Product (Å), at -109 kJ/mol:
O 1.0 2.4 1.0
C 0.6 1.6 0.3
O 0.3 0.4 -1.9
B 0.2 0.4 -0.5
C -0.9 -0.5 0.4
C 0.5 -1.0 0.4
H -0.5 0.7 -2.3
H -1.6 -1.0 -0.3
H -1.3 -0.1 1.3
H 0.8 -1.8 -0.2
H 1.0 -0.9 1.4

Changing bonds at start, saddle and product (Å; atoms numbered as listed): C2–O3 1.35, 1.51, 2.53; O3–B4 2.47, 1.91, 1.42


CC(=O)C([O-])C(N)=O → CC(=O)C(O)C(=N)[O-] ([1,4] hydrogen shift)

Reactant (Å):
C -2.2 -0.4 0.2
C -0.8 -0.7 0.1
O -0.4 -1.8 -0.2
C 0.1 0.5 0.2
O -0.1 1.2 -0.9
C 1.6 0.1 0.4
N 2.3 0.4 -0.8
O 2.1 -0.4 1.4
H -2.5 0.5 -0.4
H -2.8 -1.3 -0.1
H -2.5 -0.2 1.3
H -0.1 1.0 1.1
H 3.2 0.2 -0.8
H 1.7 0.9 -1.5

Transition state (Å), 19 kJ/mol above it:
C -2.2 -0.4 0.2
C -0.8 -0.8 0.1
O -0.4 -1.9 -0.1
C 0.2 0.5 0.2
O 0.0 1.2 -1.0
C 1.6 0.1 0.4
N 2.2 0.5 -0.8
O 2.1 -0.5 1.4
H -2.4 0.5 -0.5
H -2.8 -1.3 -0.2
H -2.5 -0.2 1.2
H -0.1 1.0 1.1
H 3.2 0.3 -0.8
H 1.3 1.0 -1.3

Product (Å), at -13 kJ/mol:
C -2.2 -0.4 0.2
C -0.7 -0.8 0.1
O -0.4 -1.9 -0.1
C 0.2 0.4 0.2
O -0.0 1.2 -1.0
C 1.7 0.1 0.3
N 2.4 0.4 -0.8
O 2.0 -0.4 1.4
H -2.4 0.5 -0.4
H -2.8 -1.3 -0.2
H -2.4 -0.2 1.2
H -0.1 1.0 1.1
H 3.3 0.2 -0.6
H 0.9 1.2 -1.4

Changing bonds at start, saddle and product (Å; atoms numbered as listed): N7–H14 1.02, 1.22, 1.80; O5–H14 1.92, 1.29, 0.99